Lowest calculated barriers found (electronic energies, gas phase; reactants and products apart; closed-shell steps only; from a machine-learned potential)

Start: CC1=CB1.CC1=NCC1O
* C/C(=C/BO)[C@]1(C)[C@@H]2CN21, barrier 37.4 ± 0.9 kcal/mol, ΔE -49.6 ± 0.7 kcal/mol
* C[C@H]1B[C@@H]1[C@@]1(C)N=C[C@@H]1O, barrier 40.6 ± 0.7 kcal/mol, ΔE -2.5 ± 0.7 kcal/mol  (addition)
* C[C@H]1B[C@@H]1[C@]1(C)N=C[C@H]1O, barrier 48.7 ± 0.7 kcal/mol, ΔE -3.5 ± 0.7 kcal/mol  (addition)
* C#CC.CC1=NBCC1O, barrier 52.1 ± 0.8 kcal/mol, ΔE -29.3 ± 0.7 kcal/mol
* CC1=NC[C@H]1O[C@]1(C)BC1, barrier 53.7 ± 0.7 kcal/mol, ΔE +5.4 ± 0.7 kcal/mol  (addition)
Start: CCN(C#N)[C@H](F)[C@@H](C)O
* C=C.C[C@@H](O)[C@@H](F)N=C=N, barrier 58.2 ± 0.7 kcal/mol, ΔE +26.7 ± 0.7 kcal/mol  (loss of ethylene)
Start: C[C@H]1[C@H](S)CN[Si@H]1C
* CC1=CCN[SiH]1C.S, barrier 62.9 ± 0.6 kcal/mol, ΔE +16.8 ± 0.6 kcal/mol  (loss of hydrogen sulfide)
* [CH2-][Si@@H]1[NH2+]C[C@@H](S)[C@@H]1C, barrier 63.3 ± 0.6 kcal/mol, ΔE +50.3 ± 0.6 kcal/mol  ([1,3] hydrogen shift)
* C[C@H]1C=CN[Si@H]1C.S, barrier 72.0 ± 2.1 kcal/mol, ΔE +17.0 ± 0.6 kcal/mol  (loss of hydrogen sulfide)
* CC[SiH](C)NCC=S, barrier 72.1 ± 0.6 kcal/mol, ΔE +16.8 ± 0.6 kcal/mol
* C[C@H]1C(=S)CN[Si@H]1C.[H][H], barrier 79.6 ± 0.6 kcal/mol, ΔE +31.8 ± 0.6 kcal/mol  (loss of hydrogen)
* C.C[C@@H]1[SiH]=NC[C@H]1S, barrier 90.0 ± 0.6 kcal/mol, ΔE +56.9 ± 0.6 kcal/mol  (loss of methane)
* CCC(S)C/N=[SiH]\C, barrier 96.0 ± 0.6 kcal/mol, ΔE +41.0 ± 0.6 kcal/mol
Start: CCONCF.ClC1C=CC=C1
* CCON[C@H](F)[C@@H]1C=CC[C@H]1Cl, barrier 52.7 ± 2.2 kcal/mol, ΔE -27.2 ± 0.8 kcal/mol  (addition)
* FCNOCC[C@H]1C=C[C@@H](Cl)C1, barrier 90.5 ± 1.0 kcal/mol, ΔE -22.1 ± 0.8 kcal/mol  (addition)
* C[C@H](ONCF)[C@@H]1CC=C[C@@H]1Cl, barrier 92.3 ± 0.8 kcal/mol, ΔE -25.9 ± 0.8 kcal/mol  (addition)